Isomers by computed energy, kJ/mol (electronic energies, gas phase; best shapes found; machine-learned potential, ±2 kJ/mol)

CC1=C(Br)C(O)CS1 < CC1(O)SCC=C1Br < CC(=S)/C(Br)=C(\C)O < C[C@H]1SC[C@@H]2O[C@]12Br < C=C(O)C(Br)C(C)=S < C[C@]12O[C@H](CS1)[C@@H]2Br < CC(=S)[C@]1(Br)C[C@@H]1O
0, 3, 36, 63, 65, 68, 106